Isomers, calculated energies in kJ/mol (gas phase, electronic energies; best shapes found; machine-learned potential)

| isomer | energy |
|---|---|
| C=C1CC(O)=C(O)CO1 | 0 |
| C=C(O)C1(O)CC(=O)C1 | 0 |
| C[C@@]12C[C@]1(O)C(=O)CO2 | 4 ± 2 |
| C[C@@]12CC(=O)[C@]1(O)CO2 | 48 ± 2 |
| C#CC/C(O)=C(/O)CO | 107 ± 2 |

| isomer | energy |
|---|---|
| BN[C@@](C)(C=O)[C@@]1(Cl)S[C@@H]1C | 0 |
| BN[C@@](C)(C=O)[C@](S)(Cl)C=C | 38 ± 3 |
| BN1[C@@H](C)[C@@](S)(Cl)[C@]1(C)C=O | 40 ± 3 |
| BN/C(C)=C\OC/C=C(/S)Cl | 81 ± 3 |
| BN1[C@H](O)[C@@]1(C)[C@](S)(Cl)C=C | 135 ± 3 |

| isomer | energy |
|---|---|
| CC1(CN)CCCC1 | 0 |
| C=CC(C)(CC)CN | 67 ± 2 |
| C[C@@H]1CC[C@@]1(C)CN | 71 ± 2 |
| CC[C@@]1(C)CN[C@@H]1C | 91 ± 2 |

| isomer | energy |
|---|---|
| C=C(C#CCl)C(C)=O | 0 |
| C/C(C#CCl)=C\C=O | 16 ± 2 |
| C=C=C=C(Cl)CC=O | 42 ± 2 |
| C=C(C#CCl)C1CO1 | 121 ± 2 |
| C=C1C2=C(Cl)OCC12 | 159 ± 2 |
| C=[O+][CH-]C(=C)C#CCl | 285 ± 2 |